Calculated reactions, lowest barriers found (gas phase, electronic energies; products apart)

product, reaction energy, barrier (kcal/mol)

CC(=C=C=O)CS
CC1(C=C=O)CS1	-14 ± 1	23 ± 2
C=S.CC#CC=O	30 ± 1	48 ± 1
CC1=CSC1.[C-]#[O+]	-11 ± 1	50 ± 1  (loss of carbon monoxide)
CC1=CC(=O)SC1	-48 ± 1	62 ± 1